Addition, calculated (gas phase, electronic energies; relative to separate molecules; closed-shell steps only; ±0.03 eV)

barrier in eV
C#CCCl.C=CN(C)C → CN(C)CCC=C=CCl: 1.22
C=C=CBr.ClC1(Cl)CC=N1 → ClC1(Cl)CC(CC#CBr)N1: 1.31
C#CON=C=N.CC1=NN(C)C1 → C#CONC(=N)N1C(C)=CN1C: 1.53
C#CCC(=O)O.C=CC(=C)C → C#CCC(O)(O)CC(=C)C=C: 1.79
C#CCF.c1c[nH]cn1 → FC/C=C/C1C=NC=N1: 2.23
C#CC#CC.NO → CC=C=C=CON: 2.40